Ring closure (ring of 6), calculated (gas phase, no zero-point energy; closed-shell steps only)

barrier, reaction energy in kcal/mol
- C=C/C(C)=C(/N)N=C → CC1=CCCN=C1N: 20 ± 1, -29 ± 1
- C#CC#CCN[SiH](C)O → C[SiH](O)[NH+]1C=C=C=[C-]C1: 76 ± 1, 74 ± 1
- CC#C/C(=N\C=S)C(C)=O → CC(=O)C1=C=C(C)SC=N1: 24 ± 1, -1 ± 1
- C=C(C)C#C/C=C\P → CC1=C=C=CC(P)C1: 89 ± 2, 35 ± 1